Calculated reactions, lowest barriers found (gas phase, no zero-point energy; relative to the pair in contact; products in contact; closed-shell steps only)

C=[N+]([O-])[O-].COC(=O)C1CO1

| product | barrier (kJ/mol) | reaction energy (kJ/mol) |
|---|---|---|
| COC(=O)C([O-])CC[N+](=O)[O-] | 77 ± 3 | -105 ± 3 |
| C=[N+]([O-])OCC([O-])C(=O)OC | 79 ± 3 | -2 ± 3 |
| CO/C([O-])=C/OCC[N+](=O)[O-] | 205 ± 3 | -35 ± 3 |
| C=[N+]([O-])O.CO/C([O-])=C/C=O | 229 ± 9 | -84 ± 3 |

---

C=C=[C-]C(=C)C.O

| product | barrier (kJ/mol) | reaction energy (kJ/mol) |
|---|---|---|
| C=C[C-](O)C(=C)C | 256 ± 1 | -61 ± 1 |